Easiest reactions found, calculated (electronic energies, gas phase; relative to the pair in contact; products in contact; closed-shell steps only; ±0.02 eV)

reaction, barrier, reaction energy (eV)
CC(=O)CCCO.[Cl-] -> C=O.CCC(C)=O.[Cl-] | 3.37 | +0.86